Easiest calculated reactions found for C[Si](C)(C)C1=CCC1, by partner (gas phase, electronic energies; reactants and products apart; ±0.7 kcal/mol)

dimethylborane: CB(C)C1([Si](C)(C)C)CCC1, barrier 3 kcal/mol, ΔE -38 kcal/mol
1,3-butadiene: C[Si](C)(C)[C@]12CC=CC[C@H]1CC2, barrier 21 kcal/mol, ΔE -42 kcal/mol
hydrogen bromide: C[Si](C)(C)C1(Br)CCC1, barrier 25 kcal/mol, ΔE -24 kcal/mol
hydrogen fluoride: C.C[Si](C)(F)C1=CCC1, barrier 38 kcal/mol, ΔE -37 kcal/mol
dimethylamine: CN(C)[C@H]1CC[C@@H]1[Si](C)(C)C, barrier 41 kcal/mol, ΔE -24 kcal/mol
silane: C[Si](C)(C)[C@H]1CC[C@@H]1[SiH3], barrier 48 kcal/mol, ΔE -30 kcal/mol